Lowest calculated barriers found (gas phase, electronic energies; reactants and products apart; closed-shell steps only)

reaction, barrier, reaction energy (kcal/mol)
O=NC1=NCNC1=O >> O=Nc1[nH]c[nH+]c1[O-]  45.0 ± 2.1  -8.8 ± 2.1
O=NC1=NCNC1=O >> O=NC1=NCN=C1O  53.5 ± 2.1  7.0 ± 2.1
O=NC1=NCNC1=O >> N/C=N\C(=C=O)N=O  66.7 ± 2.1  13.9 ± 2.1
O=NC1=NCNC1=O >> O=C1NC=N/C1=N/O  79.5 ± 2.1  -26.5 ± 2.1
O=NC1=NCNC1=O >> O=Nc1nc[nH]c1O  101.3 ± 2.1  -13.1 ± 2.1
O=NC1=NCNC1=O >> C=NC(=O)C(=N)N=O  107.8 ± 2.1  25.2 ± 2.1
C=N/C(C)=C\C.ClC1=NN2ON2S1 >> C=C[C@@](C)(N=C)[C@@]1(Cl)NN2ON2S1  42.9 ± 0.9  -12.9 ± 0.9
C=CC(Cl)(CCN)C(C)C >> CC(C)[C@@]1(Cl)CCN[C@@H]1C  57.3 ± 0.7  -15.9 ± 0.7
C=CC(Cl)(CCN)C(C)C >> C=C=C(CCN)C(C)C.Cl  58.5 ± 0.7  28.2 ± 0.7
CC(=C=O)CP.ClC1O[SiH2]1 >> C[C@@]1(CP)[SiH2]O[C@@H](Cl)C1=O  8.6 ± 0.7  -64.1 ± 0.7
CC(=C=O)CP.ClC1O[SiH2]1 >> C[C@@](C=O)(CP)[Si@@H]1O[C@H]1Cl  15.1 ± 0.7  -32.5 ± 0.7
CC(=C=O)CP.ClC1O[SiH2]1 >> CC(=C=O)C(P)[SiH2]OCCl  45.4 ± 0.7  -47.0 ± 0.7
CC(=C=O)CP.ClC1O[SiH2]1 >> C/C(CP)=C(/O)[Si@@H]1O[C@H]1Cl  62.6 ± 2.1  -30.1 ± 0.7
CBC([SiH3])(/C=C/O)CC >> CBC([SiH3])(CC)CC=O  61.9 ± 0.6  -7.2 ± 0.6
O=C1CC(=S)C=C(S)C1 >> [OH+]=C1CC(=S)C=C([S-])C1  46.3 ± 0.7  36.2 ± 0.7
O=C1CC(=S)C=C(S)C1 >> O=C1CC(=S)CC(=S)C1  57.3 ± 0.6  6.0 ± 0.6
O=C1CC(=S)C=C(S)C1 >> O=C1C=C([S-])CC(=[SH+])C1  72.2 ± 0.6  35.5 ± 0.6
NC1(C=O)CCC1 >> N=C1CCCC1O  27.2 ± 0.5  -17.9 ± 0.5
NC1(C=O)CCC1 >> CCCC(N)=C=O  48.8 ± 0.6  2.6 ± 0.5
NC1(C=O)CCC1 >> OC1NC12CCC2  62.8 ± 0.5  19.6 ± 0.5
NC1(C=O)CCC1 >> N=C1CCC1.[C-]#[O+].[H][H]  73.3 ± 0.5  31.3 ± 0.5
C/N=C(/NC#N)C(=N)F >> CN/C(=N/C#N)C(=N)F  41.1 ± 0.6  -5.1 ± 0.6
C/N=C(/NC#N)C(=N)F >> C=N/C(NC#N)=C(\N)F  43.8 ± 0.6  9.0 ± 0.6
C/N=C(/NC#N)C(=N)F >> C/N=C(\C#N)NC#N.F  58.0 ± 0.6  6.8 ± 0.6
C/N=C(/NC#N)C(=N)F >> C/N=C1/NC(=N)N=C1F  68.5 ± 0.7  -15.1 ± 0.6
C/N=C(/NC#N)C(=N)F >> C/N=C(/N=C=N)C(=N)F  84.2 ± 0.6  6.2 ± 0.6
OC1=C2CC12O >> C=C(O)C#CO  27.5 ± 0.2  -23.5 ± 0.2
OC1=C2CC12O >> C=C=C(O)[C]O  35.3 ± 0.3  10.7 ± 0.3
OC1=C2CC12O >> O=C1[C@@H]2C[C@]12O  49.9 ± 0.2  -29.5 ± 0.3
OC1=C2CC12O >> O=C1CC=C1O  50.5 ± 0.2  -54.3 ± 0.2
OC1=C2CC12O >> O.O=C1C2=C1C2  54.0 ± 0.3  21.4 ± 0.2
OC1=C2CC12O >> OC1=CC=C1O  57.1 ± 0.3  -2.1 ± 0.2
OC1=C2CC12O >> O=CCC#CO  60.1 ± 0.2  -28.1 ± 0.2
CC(=N)/C(C)=C/N1OO1.CC/C=N\C=N >> CC/C=N\[C@@H]1N[C@](C)(C(C)=N)C=NOO1  18.8 ± 2.3  -67.8 ± 1.1
CNC1CN1C(C)(C)F >> [CH2-]/[N+](=C\NC)C(C)(C)F  49.3 ± 0.6  27.8 ± 0.6
CNC1CN1C(C)(C)F >> CN/C(C)=N/C(C)(C)F  65.6 ± 2.1  -26.2 ± 0.6
C/C=C/C(=S)C(O)S >> C/C=C/[C@@]1(S)S[C@@H]1O  32.2 ± 0.6  4.2 ± 0.6
C/C=C/C(=S)C(O)S >> C/C=C/C(=S)C=S.O  35.6 ± 0.6  13.5 ± 0.6
C/C=C/C(=S)C(O)S >> C/C=C/C(=S)C([OH2+])[S-]  36.2 ± 0.6  31.5 ± 0.6
C/C=C/C(=S)C(O)S >> C/C=C/C(=S)C=O.S  50.4 ± 0.6  13.6 ± 0.6
C/C=C/C(=S)C(O)S >> CCC=C=S.OC=S  52.8 ± 0.6  20.2 ± 0.6
C/C=C/C(=S)C(O)S >> C/C=C/C(S)=C(\O)S  57.6 ± 0.6  2.5 ± 0.6